Easiest reactions found, calculated (gas phase, electronic energies; reactants and products apart; closed-shell steps only; from a machine-learned potential)

product, reaction energy, barrier (kcal/mol)

Start: C=C(OCO)C(C)(F)Cl
C=O.CC(=O)C(C)(F)Cl	+4 ± 1	35 ± 1
C=C(F)C(=C)OCO.Cl	+18 ± 1	45 ± 1
C=C(O)C(C)(F)Cl.C=O	+16 ± 1	50 ± 1
C[C@](F)(Cl)[C@H]1COCO1	-7 ± 1	79 ± 1

* * *

Start: CCC(C)CCNO
CCC(C)CC=N.O	-27 ± 1	61 ± 1
CCC(C)CNCO	-29 ± 1	86 ± 1
C=NO.CCC(C)C	+10 ± 1	87 ± 2

* * *

Start: Brc1ccco1.CC1=C(O)C1
C[C@]12C[C@@]1(O)[C@@]1(Br)C=C[C@@H]2O1	-30 ± 1	16 ± 1
C[C@]1([C@@H]2C=C(Br)OC2)CC1=O	-29 ± 1	29 ± 1
C[C@]1([C@@H]2CC=C(Br)O2)CC1=O	-31 ± 1	31 ± 1
C=C1C[C@]1(O)[C@@H]1C=CO[C@H]1Br	-24 ± 1	41 ± 1
C=C1C[C@]1(O)[C@H]1C=C(Br)OC1	-20 ± 1	43 ± 1
CC1=C(OC2(Br)C=CCO2)C1	-5 ± 1	47 ± 1